Calculated start, saddle point and product (gas phase, no zero-point energy; ±0.6 kcal/mol)

COC1(C)CNCC(C)=C1F → C=O.CC1=C(F)C(C)CNC1 (loss of formaldehyde)

Reactant (Å):
C 0.36 -1.21 -2.32
O -0.21 0.09 -2.21
C -0.27 0.63 -0.89
C -1.24 1.80 -1.00
C 1.13 1.11 -0.45
N 1.28 1.30 0.98
C 1.02 0.07 1.70
C -0.21 -0.69 1.27
C -0.73 -1.75 2.18
C -0.77 -0.38 0.10
F -1.91 -1.00 -0.30
H 1.36 -1.26 -1.91
H 0.40 -1.42 -3.39
H -0.27 -1.96 -1.83
H -2.24 1.44 -1.22
H -0.92 2.45 -1.82
H -1.26 2.37 -0.08
H 1.86 0.37 -0.76
H 1.35 2.04 -0.97
H 0.63 2.01 1.30
H 0.93 0.30 2.77
H 1.90 -0.58 1.61
H -1.09 -1.30 3.11
H 0.06 -2.45 2.45
H -1.55 -2.31 1.73

Transition state (Å), 48.4 kcal/mol above it:
C 0.58 -1.42 -1.55
O 0.13 -0.31 -2.03
C -0.45 1.05 -0.62
C -1.25 1.87 -1.56
C 0.92 1.57 -0.20
N 1.31 1.22 1.16
C 1.15 -0.20 1.40
C -0.18 -0.79 0.90
C -0.75 -1.94 1.68
C -1.01 0.11 0.22
F -2.29 -0.27 0.01
H 1.67 -1.54 -1.48
H 0.05 -2.34 -1.85
H 0.27 -1.43 -0.30
H -2.14 1.34 -1.88
H -0.65 2.09 -2.44
H -1.54 2.81 -1.09
H 1.66 1.20 -0.90
H 0.91 2.66 -0.29
H 0.70 1.72 1.80
H 1.22 -0.38 2.47
H 1.98 -0.73 0.93
H -1.09 -1.59 2.66
H 0.01 -2.70 1.84
H -1.59 -2.38 1.17

Product (Å), at +6.3 kcal/mol:
C 0.62 -0.92 -2.67
O 1.30 -0.02 -3.10
C -0.56 0.82 -0.45
C -1.39 1.51 -1.49
C 0.67 1.55 0.05
N 1.29 0.99 1.24
C 1.37 -0.46 1.15
C 0.01 -1.15 1.02
C -0.72 -1.29 2.36
C -0.81 -0.39 0.03
F -1.91 -1.08 -0.40
H 1.05 -1.71 -2.02
H -0.45 -1.01 -2.90
H 0.16 -2.15 0.61
H -2.23 0.89 -1.80
H -0.77 1.73 -2.36
H -1.77 2.45 -1.11
H 1.41 1.55 -0.76
H 0.42 2.59 0.24
H 0.73 1.24 2.05
H 1.89 -0.84 2.03
H 1.99 -0.69 0.28
H -0.84 -0.31 2.83
H -0.15 -1.93 3.03
H -1.71 -1.72 2.22

Bond lengths, start to saddle to product (Å; atoms in order): C1-H14 1.09, 1.29, 3.53; O2-C3 1.43, 2.05, 3.35; C8-H14 3.35, 1.43, 1.10


CCC(C)(F)C#CSC → C=C(C#CSC)CC.F (loss of hydrogen fluoride)

Reactant (Å):
C -0.54 0.32 2.84
C -0.01 0.43 1.42
C -0.79 -0.42 0.41
C -2.26 -0.07 0.33
F -0.70 -1.75 0.83
C -0.17 -0.31 -0.91
C 0.34 -0.18 -2.01
S 0.99 -0.03 -3.55
C 2.75 -0.07 -3.15
H -0.57 -0.72 3.16
H 0.11 0.86 3.52
H -1.54 0.74 2.94
H 1.03 0.10 1.38
H -0.04 1.46 1.07
H -2.74 -0.25 1.29
H -2.39 0.97 0.04
H -2.74 -0.70 -0.42
H 2.99 -1.00 -2.63
H 3.28 -0.04 -4.10
H 3.02 0.78 -2.54

Transition state (Å), 56.0 kcal/mol above it:
C -0.56 0.86 2.72
C -0.00 0.92 1.31
C -0.83 0.24 0.26
C -2.24 0.05 0.38
F -0.66 -1.68 1.11
C -0.21 -0.04 -0.97
C 0.30 -0.28 -2.05
S 0.94 -0.62 -3.55
C 2.67 -0.90 -3.11
H -0.69 -0.18 3.02
H 0.13 1.35 3.40
H -1.52 1.38 2.80
H 1.00 0.49 1.27
H 0.08 1.95 0.97
H -1.87 -1.04 0.84
H -2.74 0.61 1.16
H -2.78 -0.11 -0.54
H 2.74 -1.78 -2.47
H 3.19 -1.08 -4.05
H 3.08 -0.03 -2.61

Product (Å), at +7.4 kcal/mol:
C -0.65 0.99 2.62
C -0.01 0.82 1.25
C -0.94 0.28 0.19
C -2.23 -0.01 0.39
F -0.78 -2.49 1.62
C -0.34 0.09 -1.09
C 0.22 -0.08 -2.16
S 0.93 -0.31 -3.66
C 2.66 -0.51 -3.17
H -1.00 0.04 3.02
H 0.09 1.39 3.32
H -1.48 1.69 2.59
H 0.84 0.15 1.32
H 0.38 1.77 0.89
H -1.14 -1.81 1.11
H -2.70 0.15 1.35
H -2.85 -0.39 -0.42
H 2.77 -1.36 -2.51
H 3.22 -0.68 -4.08
H 3.02 0.40 -2.68

Changing bonds at start, saddle and product (Å; atoms numbered as listed): C3-F5 1.41, 2.11, 3.12; C4-H15 1.09, 1.24, 2.22; F5-H15 2.57, 1.39, 0.93


CC1=CCC1C(C)(C)F → C=C/C(C)=C/C(C)(C)F (ring opening)

Reactant (Å):
C -2.52 0.65 0.49
C -1.30 0.77 -0.34
C -0.71 1.74 -1.05
C 0.44 0.88 -1.52
C -0.25 -0.26 -0.70
C 0.56 -0.90 0.42
C 1.04 0.09 1.46
C 1.68 -1.76 -0.12
F -0.34 -1.76 1.09
H -2.28 0.34 1.51
H -3.05 1.60 0.54
H -3.19 -0.10 0.08
H -0.98 2.77 -1.25
H 1.42 1.17 -1.16
H 0.49 0.69 -2.59
H -0.62 -1.07 -1.33
H 1.54 -0.45 2.27
H 1.76 0.79 1.03
H 0.21 0.65 1.88
H 2.22 -2.23 0.70
H 2.37 -1.15 -0.69
H 1.27 -2.53 -0.77

Transition state (Å), 37.8 kcal/mol above it:
C -2.24 0.78 0.68
C -1.18 0.78 -0.38
C -0.91 1.73 -1.34
C 0.44 1.53 -1.74
C -0.19 -0.23 -0.62
C 0.46 -1.05 0.47
C 1.12 -0.19 1.52
C 1.41 -2.08 -0.10
F -0.58 -1.77 1.12
H -1.80 0.64 1.67
H -2.79 1.72 0.67
H -2.94 -0.04 0.53
H -1.60 2.46 -1.77
H 1.21 1.58 -1.00
H 0.77 1.69 -2.76
H -0.21 -0.70 -1.60
H 1.48 -0.81 2.34
H 1.96 0.34 1.09
H 0.42 0.55 1.92
H 1.84 -2.68 0.70
H 2.21 -1.58 -0.64
H 0.88 -2.73 -0.79

Product (Å), at -2.6 kcal/mol:
C -1.91 0.93 0.54
C -0.88 0.65 -0.52
C -1.04 1.46 -1.75
C -0.04 2.01 -2.44
C 0.11 -0.24 -0.44
C 0.46 -1.12 0.74
C 1.14 -0.34 1.84
C 1.30 -2.30 0.28
F -0.72 -1.67 1.29
H -1.78 0.31 1.42
H -1.87 1.98 0.83
H -2.91 0.74 0.14
H -2.06 1.63 -2.08
H 0.99 1.90 -2.11
H -0.23 2.58 -3.33
H 0.75 -0.36 -1.30
H 1.38 -1.00 2.68
H 2.07 0.10 1.47
H 0.50 0.46 2.19
H 1.52 -2.95 1.13
H 2.23 -1.96 -0.15
H 0.75 -2.88 -0.46

Changing bonds at start, saddle and product (Å; atoms numbered as listed): C4-C5 1.56, 2.18, 3.02